Calculated reactions (electronic energies, gas phase; relative to separate molecules; closed-shell steps only; from a machine-learned potential, ±0.7 kcal/mol)

CC(O)/C=C/O.OCOCSS
  C[C@@H](O)C[C@H](O)SSCOCO   barrier 34.8 kcal/mol  (addition)

CNC1N=CCS1
  C/N=C/N=C\CS   barrier 36.1 kcal/mol
  C1=NCCS1.C=N   barrier 43.7 kcal/mol
  CN.c1cscn1   barrier 46.8 kcal/mol  (loss of methylamine)
  CN/C=N/CC=S   barrier 47.6 kcal/mol
  CNC1CSC=N1   barrier 58.7 kcal/mol  ([1,3] shift of a group)

C[C@@H]1PON(C)[C@]1(O)Cl
  CC1PON(C)C1=O.Cl   barrier 9.3 kcal/mol  (loss of hydrogen chloride)
  CNOPC(C)C(=O)Cl   barrier 34.4 kcal/mol
  CCPON(C)C(=O)Cl   barrier 85.7 kcal/mol

C=NCC(C)=S.CSC(=O)NN
  CS/C(=N/N)OCNCC(C)=S   barrier 23.0 kcal/mol  (addition)
  CSC(O)(C/N=C/C(C)=S)NN   barrier 39.0 kcal/mol  (addition)
  CSC(NN)OC/N=C\C(C)=S   barrier 63.4 kcal/mol  (addition)

CC[C@@]1(N)N=N[C@@H](C)CO1
  CCC1=NN=C(C)CO1.N   barrier 41.8 kcal/mol  (loss of ammonia)
  CCC(=N)/N=N\C(C)CO   barrier 57.7 kcal/mol
  C/C=C(/N)OCC(C)N=N   barrier 59.4 kcal/mol
  CC/C(N)=N/NC(C)C=O   barrier 65.5 kcal/mol
  CC/C(N)=N/N=C(/C)CO   barrier 74.5 kcal/mol

C/C(=N\C(Cl)=C=O)C(C)NO
  C[C@@H](NO)[C@]1(C)N=C(Cl)C1=O   barrier 29.1 kcal/mol  (ring closure (ring of 4))
  C/C=C(/C)NC(Cl)=C=O.N=O   barrier 47.0 kcal/mol
  C=C(/N=C(\Cl)C=O)C(C)NO   barrier 59.0 kcal/mol  ([1,5] hydrogen shift)
  CC(=N)/C(C)=N/C(Cl)=C=O.O   barrier 59.1 kcal/mol  (loss of water)
  C[C@@]1(/N=C(/Cl)C=O)C[C@H]1NO   barrier 66.9 kcal/mol

CC(Cl)CCP.CSC=C=S
  CS[C@@H](C=S)PCC[C@@H](C)Cl   barrier 27.9 kcal/mol  (addition)

C=CN/C(=C\SC#N)C(C)N
  C=C/N=C(\[C@@H](C)N)[C@H]1SC1=N   barrier 58.3 kcal/mol
  C=CN/C(=C(/C)N)C1SC1=N   barrier 59.6 kcal/mol
  C=CN[C@@]1(CSC#N)N[C@@H]1C   barrier 65.2 kcal/mol